Easiest reactions found, calculated (gas phase, no zero-point energy; products apart; closed-shell steps only)

reactant: C=C(CO)C(C)(N)N=C=O
product: C=C(CO)C(C)=N.N=C=O
barrier: 104 ± 3 kJ/mol
reaction energy: +31 ± 3 kJ/mol

reactant: C=C(CO)C(C)(N)N=C=O
product: CC1=NC(=O)CC1(N)CO
barrier: 238 ± 3 kJ/mol
reaction energy: -49 ± 3 kJ/mol

reactant: C=C(CO)C(C)(N)N=C=O
product: C=C1COC(=O)NC1(C)N
barrier: 255 ± 3 kJ/mol
reaction energy: -68 ± 3 kJ/mol

reactant: C=C(CO)C(C)(N)N=C=O
product: CC1(N)NC(=O)C=C1CO
barrier: 325 ± 3 kJ/mol
reaction energy: -72 ± 3 kJ/mol

reactant: C=C(CO)C(C)(N)N=C=O
product: C=C(CO)C1(C)NC(=O)N1
barrier: 344 ± 3 kJ/mol
reaction energy: +8 ± 3 kJ/mol

* * *

reactant: COCC(=S)C(N)ON(C)C
product: C=NC.COCC(=S)C(N)O
barrier: 255 ± 3 kJ/mol
reaction energy: -75 ± 3 kJ/mol

reactant: COCC(=S)C(N)ON(C)C
product: COC[C@]1(S)N[C@H]1ON(C)C
barrier: 303 ± 9 kJ/mol
reaction energy: +61 ± 3 kJ/mol

* * *

reactant: C/C=C/C(N)=C(/F)SC
product: CS[C@]1(F)C(N)=C[C@@H]1C
barrier: 166 ± 3 kJ/mol
reaction energy: +31 ± 3 kJ/mol

reactant: C/C=C/C(N)=C(/F)SC
product: CC(C)/C=C(/N)C(F)=S
barrier: 238 ± 9 kJ/mol
reaction energy: -20 ± 3 kJ/mol

reactant: C/C=C/C(N)=C(/F)SC
product: C/C=[C-]/C([NH3+])=C(/F)SC
barrier: 334 ± 3 kJ/mol
reaction energy: +312 ± 3 kJ/mol

* * *

reactant: C=C=C(CC)NCN
product: C=CC(=N)CC.C=N
barrier: 173 ± 2 kJ/mol
reaction energy: +6 ± 2 kJ/mol

reactant: C=C=C(CC)NCN
product: CC#CCC.N=CN
barrier: 203 ± 2 kJ/mol
reaction energy: +12 ± 2 kJ/mol

reactant: C=C=C(CC)NCN
product: C=C/C(CC)=N/CN
barrier: 206 ± 2 kJ/mol
reaction energy: -71 ± 2 kJ/mol

reactant: C=C=C(CC)NCN
product: C=C=C(CC)[N-]C[NH3+]
barrier: 216 ± 2 kJ/mol
reaction energy: +196 ± 2 kJ/mol

reactant: C=C=C(CC)NCN
product: C=C=C(CC)N=C.N
barrier: 244 ± 2 kJ/mol
reaction energy: +63 ± 2 kJ/mol

* * *

reactant: O=C=C=C(F)Cl
product: O=C(Cl)C#CF
barrier: 212 ± 2 kJ/mol
reaction energy: +62 ± 2 kJ/mol

reactant: O=C=C=C(F)Cl
product: O=C(F)C#CCl
barrier: 222 ± 2 kJ/mol
reaction energy: -13 ± 2 kJ/mol

* * *

reactant: CC1=C([C@H](C)[C@H](F)S)C1
product: C/C=C1/CC1C.FC=S
barrier: 164 ± 3 kJ/mol
reaction energy: +44 ± 3 kJ/mol

reactant: CC1=C([C@H](C)[C@H](F)S)C1
product: CC1=C(C(C)C=S)C1.F
barrier: 197 ± 3 kJ/mol
reaction energy: +53 ± 3 kJ/mol

reactant: CC1=C([C@H](C)[C@H](F)S)C1
product: C=C1[C@H](C)[C@H](F)S[C@H]1C
barrier: 203 ± 9 kJ/mol
reaction energy: -197 ± 3 kJ/mol

reactant: CC1=C([C@H](C)[C@H](F)S)C1
product: CC1=C(/C(C)=C/S)C1.F
barrier: 245 ± 3 kJ/mol
reaction energy: +37 ± 3 kJ/mol